Computed reactant, transition state and product (gas phase, no zero-point energy; ±0.6 kcal/mol)

COC(=O)CN=C=N → COC(=O)CNC#N

14
reactant, positions in Å
C 0.673 -1.205 -0.286
N 0.796 -1.839 0.998
C -0.034 -1.797 1.892
N -0.827 -1.976 2.806
C 0.099 0.195 -0.213
O -0.407 0.688 0.759
O 0.223 0.807 -1.396
C -0.323 2.132 -1.436
H 1.651 -1.153 -0.757
H 0.032 -1.791 -0.948
H -0.866 -1.273 3.530
H -1.391 2.104 -1.233
H -0.132 2.496 -2.439
H 0.165 2.760 -0.696

14
transition state, 45.2 kcal/mol above the reactant
C 0.683 -1.357 -0.154
N 0.904 -1.849 1.165
C -0.215 -2.000 1.834
N -1.206 -2.022 2.473
C 0.176 0.061 -0.132
O -0.224 0.589 0.951
O 0.135 0.754 -1.207
C -0.405 2.102 -1.132
H 1.609 -1.341 -0.734
H -0.057 -1.905 -0.762
H -0.166 -0.112 1.660
H -1.427 2.056 -0.772
H -0.357 2.474 -2.146
H 0.209 2.695 -0.463

14
product, -3.4 kcal/mol relative to the reactant
C 0.517 -1.107 0.040
N 0.532 -1.619 1.403
C -0.565 -2.292 1.793
N -1.486 -2.929 2.099
C 0.135 0.357 0.007
O 0.035 1.048 0.987
O -0.032 0.780 -1.245
C -0.345 2.176 -1.370
H 1.507 -1.205 -0.406
H -0.175 -1.686 -0.565
H 0.800 -0.909 2.072
H -1.277 2.397 -0.857
H -0.440 2.356 -2.434
H 0.452 2.778 -0.945

Changing bonds at start, saddle and product (Å; atoms numbered as listed): N4–H11 1.01, 2.32, 3.05; N2–H11 3.08, 2.10, 1.01